Calculated reactions (electronic energies, gas phase; relative to separate molecules; closed-shell steps only; ±0.04 eV)

Br[C:3]1=[N:4]OCC1.NCC[NH:1]C=[O:2]>>NCC/[N:1]=C\[O:2][C:3]1(Br)CCO[NH:4]1
broken N1-H5; formed O2-C3, H5-N4
activation energy 2.06 eV

Br[C:2]1=[N:3]OCC1.NCC[NH:1]C=O>>NCC[N:1](C=O)[C:2]1(Br)CCO[NH:3]1
broken N1-H4; formed N1-C2, H4-N3
activation energy 2.70 eV